Calculated reaction energies (gas phase, no zero-point energy; products apart; closed-shell steps only; machine-learned potential)

Start: CC/C(N)=C/CCC=O
→ CCC(=N)CC/C=C\O: reaction energy +6 ± 3 kJ/mol
→ C=CC(=N)CC.CC=O: reaction energy +88 ± 3 kJ/mol

---

Start: C=CC(O)/N=C(\O)OC
→ C=C/C=N\C(=O)OC.O: reaction energy +8 ± 3 kJ/mol
→ C=C.COC(=O)/N=C\O: reaction energy -2 ± 3 kJ/mol
→ C=CC=O.COC(=N)O: reaction energy +46 ± 3 kJ/mol
→ COC1=N[C@H](O)[C@@H](C)O1: reaction energy -55 ± 3 kJ/mol
→ C=CC(O)N=C=O.CO: reaction energy +47 ± 3 kJ/mol
→ COC1=NC(O)CCO1: reaction energy -45 ± 3 kJ/mol

---

Start: CN(C)C1C=CCOO1
→ CN(C)C(O)/C=C\C=O: reaction energy -226 ± 3 kJ/mol
→ CN(C)C(=O)/C=C\CO: reaction energy -300 ± 3 kJ/mol
→ CN(C)C1(O)C=CCO1: reaction energy -259 ± 3 kJ/mol
→ C1=COOCC1.C=NC: reaction energy +83 ± 3 kJ/mol

---

Start: O=CC1C=CCOO1
→ O=C/C=C\COC=O: reaction energy -275 ± 1 kJ/mol
→ O[C@H]1[C@H]2C=COO[C@@H]12: reaction energy +77 ± 1 kJ/mol
→ O/C=C1\C=CCOO1: reaction energy +18 ± 1 kJ/mol
→ C1=C[C@H]2OC[C@H]2OO1: reaction energy +75 ± 1 kJ/mol
→ O=CC1C=CC[O+]1[O-]: reaction energy +188 ± 1 kJ/mol

---

Start: FC(F)(F)C1C=CCOO1
→ O=C/C=C\C(O)C(F)(F)F: reaction energy -235 ± 3 kJ/mol
→ O[C@H]1C=C[C@H](C(F)(F)F)O1: reaction energy -262 ± 3 kJ/mol
→ O=CC/C=C(\O)C(F)(F)F: reaction energy -247 ± 3 kJ/mol
→ F.FC(F)=C1C=CCOO1: reaction energy +120 ± 3 kJ/mol

---

Start: C1=CCOOC1
→ O=C/C=C\CO: reaction energy -228 ± 1 kJ/mol
→ O=CC/C=C\O: reaction energy -250 ± 1 kJ/mol

---

Start: C1=CC(C2CCC2)OOC1
→ O=C/C=C\C(O)C1CCC1: reaction energy -227 ± 2 kJ/mol
→ O=C(C/C=C\O)C1CCC1: reaction energy -267 ± 2 kJ/mol

---

Start: CS(=O)(=O)C1C=CCOO1
→ CS(=O)(=O)OC/C=C\C=O: reaction energy -249 ± 3 kJ/mol
→ CS(=O)O.O=C/C=C\C=O: reaction energy -155 ± 3 kJ/mol
→ CS(=O)O.O=C1C=CCO1: reaction energy -259 ± 3 kJ/mol
→ CS(=O)(=O)C(C=O)/C=C\O: reaction energy -242 ± 3 kJ/mol

---

Start: C=C(C)C1C=CCOO1
→ C=C(C)C(O)/C=C\C=O: reaction energy -227 ± 2 kJ/mol
→ CC1(C)[C@H]2C=COO[C@H]21: reaction energy +24 ± 2 kJ/mol
→ C=C(C)/C(O)=C/CC=O: reaction energy -261 ± 2 kJ/mol
→ C=C(C)C(=O)C/C=C\O: reaction energy -269 ± 2 kJ/mol
→ C[C@H]1C[C@@H]2C=COO[C@H]12: reaction energy +1 ± 2 kJ/mol

---

Start: CC(=O)NC1C=CCOO1
→ C/C(O)=N\C1C=CCOO1: reaction energy +60 ± 3 kJ/mol
→ CC(=O)/N=C/C=C\COO: reaction energy +91 ± 3 kJ/mol
→ CC(=O)/N=C\C=C/COO: reaction energy +103 ± 3 kJ/mol
→ CC(=O)N/C=C/C=C\OO: reaction energy +45 ± 3 kJ/mol
→ CC1=N[C@H]2OOCC[C@H]2O1: reaction energy +3 ± 3 kJ/mol

---

Start: Fc1ccc(C2C=CCOO2)cc1
→ O=C/C=C\C(O)c1ccc(F)cc1: reaction energy -225 ± 4 kJ/mol
→ O=CCCC(=O)c1ccc(F)cc1: reaction energy -304 ± 4 kJ/mol
→ O=C(/C=C\CO)c1ccc(F)cc1: reaction energy -252 ± 4 kJ/mol

---

Start: CP(C)C1C=CCOO1
→ CP(C)O/C=C\CC=O: reaction energy -269 ± 3 kJ/mol
→ CP(C)/C(O)=C/CC=O: reaction energy -238 ± 3 kJ/mol
→ C1=COOCC1.C=PC: reaction energy +127 ± 3 kJ/mol
→ CP(C)C(C=O)/C=C\O: reaction energy -243 ± 3 kJ/mol